Loss of hydrogen, calculated (gas phase, electronic energies; products apart; closed-shell steps only; machine-learned potential)

(barrier, reaction energy; kcal/mol)
- CC(C)/C(O)=C\O → CC(C)=C(O)C=O.[H][H]: 60.7 ± 0.3, 14.7 ± 0.3
- COC1=C(O)CON1 → COc1nocc1O.[H][H]: 50.6 ± 0.6, -3.0 ± 0.6
- C=C(CF)/C(CC)=C(\C)N → CCC1=C(CF)CCC1=N.[H][H]: 89.5 ± 0.7, 9.4 ± 0.7
- C=NBC(C)(C)C → CC1(C)BN=CC1.[H][H]: 93.4 ± 0.6, 28.4 ± 0.5
- CCC(F)/C(O)=C(/C)S → C=C(S)C(=O)C(F)CC.[H][H]: 67.7 ± 0.6, 29.4 ± 0.6
- CCC(N)(F)N(CO)C[SiH3] → CCC(N)(F)N1CO[SiH2]C1.[H][H]: 44.8 ± 0.7, -5.3 ± 0.7
- C[BH2-]/[O+]=C(\C)CO → C=C(CO)OBC.[H][H]: 27.7 ± 0.5, -1.7 ± 0.5
- [BH3-][N+]#CCCl → BN=C=CCl.[H][H]: 47.7 ± 0.4, 19.3 ± 0.4
- SC1=CNSCC1 → S=C1C=NSCC1.[H][H]: 81.0 ± 0.5, 22.6 ± 0.5
- C=[N+](C)[BH2-]C → C=[N+]([CH2-])BC.[H][H]: 62.8 ± 0.6, 49.5 ± 0.5
- C/C=C(/N)[SiH3] → C/C=C1/N[SiH2]1.[H][H]: 80.3 ± 0.4, 40.5 ± 0.3
- CN(C)C(S)S → CN(C)C1SS1.[H][H]: 91.2 ± 2.1, 26.2 ± 0.4